Isomers, calculated energies in eV (electronic energies, gas phase; best shapes found)

| isomer | energy |
|---|---|
| C[C@@]1(C=S)OCO[C@H]1O | 0.00 |
| OCOCC1=CSCO1 | 0.33 ± 0.03 |
| OCC1(C=S)COCO1 | 0.41 ± 0.03 |
| S=CC1COCOCO1 | 0.61 ± 0.03 |
| C=C(C=S)OCOCO | 0.79 ± 0.03 |

---

| isomer | energy |
|---|---|
| C/C(=C/NC=S)CN | 0.00 |
| CC(/C=N/C=S)CN | 0.51 ± 0.02 |
| C/C(=C/N=C/S)CN | 0.55 ± 0.02 |
| CC(/C=N\CS)=C\N | 0.62 ± 0.02 |
| CC1(CN)[CH-][NH+]=CS1 | 1.46 ± 0.03 |

---

| isomer | energy |
|---|---|
| CC[C@@H]1C[C@H](C)CCO1 | 0.00 |
| CCO[C@@H]1CC[C@H](C)C1 | 0.31 ± 0.02 |
| C/C=C/C(CC)OCC | 0.90 ± 0.02 |

---

| isomer | energy |
|---|---|
| C1C[C@@H]2[SiH2][OH+]C[C@H]12 | 0.00 |
| [OH+]=CC1([SiH3])CCC1 | 1.34 ± 0.02 |
| OCC1CC[C+]1[SiH3] | 2.62 ± 0.02 |

---

| isomer | energy |
|---|---|
| CO[C@@H]1[C@H](C)P1C(N)=O | 0.00 |
| C=CC(OC)PC(N)=O | 0.38 ± 0.03 |
| CO[C@@H]1[C@H](C)P1C(=N)O | 0.57 ± 0.03 |
| CO/C=C(C)/P=C(/N)O | 0.65 ± 0.03 |
| C=CC(OC)/P=C(/N)O | 0.87 ± 0.03 |

---

| isomer | energy |
|---|---|
| CC/C(F)=C(\C=O)CN | 0.00 |
| C[C@@H]1OC=C(CN)[C@@H]1F | 0.01 ± 0.03 |
| C/C=C(F)\C(=C/O)CN | 0.43 ± 0.03 |
| NC/C(=C/O)C1(F)CC1 | 0.93 ± 0.03 |
| C=C(F)/C(=C\OC)CN | 1.09 ± 0.03 |

---

| isomer | energy |
|---|---|
| C/C=C/CC(Cl)C(=O)F | 0.00 |
| C/C=C1/C[C@H](Cl)[C@@]1(O)F | 0.78 ± 0.03 |
| C[C@@H]1O[C@@]2(F)[C@@H](Cl)C[C@@H]12 | 1.22 ± 0.03 |

---

| isomer | energy |
|---|---|
| [NH2+]=C(CS)/C([S-])=C/F | 0.00 |
| [NH2+]=C(CS)/C([S-])=C\F | 0.00 |
| N[C@@]1(CS)C(=S)[C@H]1F | 0.84 ± 0.02 |

---

| isomer | energy |
|---|---|
| N#CC(N)(F)CO | 0.00 |
| N=C1OCC1(N)F | 0.53 ± 0.02 |
| N[C@@]12CO[C@]1(F)N2 | 2.00 ± 0.02 |

---

| isomer | energy |
|---|---|
| C=C/C=C1\C(=N)CBC=C1C | 0.00 |
| C=C=CC1=C(C)CBC=C1N | 0.42 ± 0.03 |
| C=C=CC1=C(N)CBC=C1C | 0.48 ± 0.03 |